Computed reactions and barriers (gas phase, no zero-point energy; reactants and products apart; ±0.7 kcal/mol)

reactant: OC(=[CH2:1])[NH2:2].OC1N[NH:4]C1=[O:3]
product: OC([CH3:1])=[NH:2].OC1N[N:4]=C1[OH:3]
bonds: broken N2–H5, N4–H6; formed C1–H6, H5–O3
reaction energy: -1.6 kcal/mol
barrier: 12.6 kcal/mol

reactant: N[C:2](O)=[CH2:1].O=C1C(O)N[NH:3]1
product: N[C@H:2](O)[CH2:1][N:3]1N[C@@H](O)C1=O
bonds: broken N3–H4; formed C1–N3, C2–H4
reaction energy: -18.6 kcal/mol
barrier: 71.3 kcal/mol

reactant: C=C(O)[NH2:1].O=[C:2]1NN[CH:3]1O
product: C=C(O)[NH:1][C:2](=O)NN[CH2:3]O
bonds: broken N1–H4, C2–C3; formed N1–C2, H4–C3
reaction energy: -37.1 kcal/mol
barrier: 72.4 kcal/mol